Isomers, calculated energies in eV (gas phase, electronic energies; best shapes found; from a machine-learned potential, ±0.03 eV)

FCCOC(=S)CS < FCCOC1(S)CS1 < FCCO/C(S)=C\S
0.00, 0.59, 0.66

C[C@H]1C[C@]2(C)SC[C@]12C < C=C1C[C@H](C)[C@@]1(C)CS < C#CC(C)(CS)C(C)C < C#CC[C@H](C)[C@@H](C)CS
0.00, 0.28, 0.75, 0.77

CNC(S)/C(C=O)=C\C(=O)F < CNC(S)/C=C(/C=O)C(=O)F < CNC(S)C(=C=C(O)F)C=O < CN[C@H](S)C1=C(C(=O)F)[C@H]1O < C[NH2+][C@H]([S-])C1=C(C(=O)F)[C@H]1O
0.00, 0.13, 1.79, 1.81, 2.15

CC(=O)CCC(=S)OCS < CC1(O)CC=C(OCS)S1 < CC1=CCC(S)(OCS)O1
0.00, 0.44, 0.61

CC(=O)CC(=S)OCS(C)(=O)=O < C/C(O)=C/C(=S)OCS(C)(=O)=O < C/C(O)=C\C(=S)OCS(C)(=O)=O < CC(=O)/C=C(\S)OCS(C)(=O)=O < C=S1(=O)COC(S)(CC(C)=O)O1 < CC1(O)CC(=S)OC=S(C)(=O)O1 < C=S(=O)(O)COC(=S)CC(C)=O
0.00, 0.13, 0.34, 0.36, 2.08, 2.15, 2.16

C=C[C@]1(C)CC[C@H](N)N1 < C=CC(C)(N)CCC=N < C[C@H]1N[C@@]1(C)CCC=N
0.00, 0.41, 0.71

C=C[C@]1(C)OC(=O)C(=O)[C@H]1C < C=C1OC(=O)[C@]2(CC)OC[C@H]12 < C/C=C1/OCC=C(C)OC1=O < CC(=O)[C@H]1COC(=C=O)[C@H]1C < C/C=C(\C=O)O/C=C\C(C)=O < C=C=CCO/C(=C/C)C(=O)O
0.00, 0.69, 0.84, 1.28, 1.31, 1.68

C[SiH](C)C1(C)CCP1CN < C=C([SiH](C)C)P(CC)CN < CCP1CNC1(C)[SiH](C)C
0.00, 0.05, 0.25

CC(=O)CC(=S)OCCN < C/C(O)=C\C(=S)OCCN < C=C(O)CC(=S)OCCN
0.00, 0.28, 0.51

C=C=C([S-])C=[NH2+] < C=C=C1SC1N < C=C1C(=S)C1N
0.00, 0.01, 0.46